Calculated reactions, lowest barriers found (electronic energies, gas phase; reactants and products apart; closed-shell steps only; machine-learned potential)

Reactions of CB1CNO1.NC1NN2ON12

| product | barrier (kJ/mol) | reaction energy (kJ/mol) |
|---|---|---|
| CB(CN[O-])O[N+]1=NC(N)N1 | 144 ± 9 | -80 ± 9 |

Reactions of O=C(Br)C#CC1CCO1

| product | barrier (kJ/mol) | reaction energy (kJ/mol) |
|---|---|---|
| Br.O=C=C=C=C1CCO1 | 190 ± 3 | +130 ± 3 |
| O=C(Br)C1=C=CCCO1 | 241 ± 3 | -12 ± 3 |
| O=CCC=C=CC(=O)Br | 243 ± 3 | -120 ± 3 |
| O=C=C(Br)C1=CCCO1 | 253 ± 9 | -119 ± 3 |
| C=C.O=CC#CC(=O)Br | 275 ± 3 | +44 ± 3 |
| OC(Br)=C=C1[C@H]2CO[C@@H]12 | 355 ± 3 | +169 ± 3 |

Reactions of CC=C=C(N)PC

| product | barrier (kJ/mol) | reaction energy (kJ/mol) |
|---|---|---|
| C=P.CCC#CN | 192 ± 2 | +142 ± 2 |
| C/C=[C-]/C([NH3+])=P\C | 227 ± 2 | +186 ± 2 |
| C/C=[C-]/C([NH3+])=P/C | 228 ± 2 | +199 ± 2 |

Reactions of C#CCC(C)C#N

| product | barrier (kJ/mol) | reaction energy (kJ/mol) |
|---|---|---|
| C=C=CN=C=CC | 231 ± 2 | +134 ± 2 |
| C=C=C.C=CC#N | 246 ± 2 | +107 ± 2 |
| C#CCC1(C)C=N1 | 364 ± 9 | +175 ± 2 |
| CC1CC#CC1=N | 384 ± 2 | +242 ± 2 |
| C#C/C=N\C=C/C | 406 ± 2 | +92 ± 2 |
| CC1=C=NC=CC1 | 439 ± 9 | +120 ± 2 |

Reactions of NC(O)C(O)=S

| product | barrier (kJ/mol) | reaction energy (kJ/mol) |
|---|---|---|
| NC(O)C(=O)S | 139 ± 2 | -9 ± 2 |
| N.O=CC(O)=S | 154 ± 2 | +59 ± 2 |
| N[C@@H]1O[C@]1(O)S | 229 ± 2 | +96 ± 2 |
| N=CC(O)=S.O | 244 ± 2 | +55 ± 2 |
| O[C@@H]1N[C@@]1(O)S | 262 ± 2 | +120 ± 2 |
| NC=O.OC=S | 282 ± 2 | +21 ± 2 |
| N=CO.O[C]S | 284 ± 2 | +244 ± 2 |

Reactions of N#CC(Br)Cc1ccc(N)cc1

| product | barrier (kJ/mol) | reaction energy (kJ/mol) |
|---|---|---|
| C=C1C=CC(N)=CC1N=C=CBr | 290 ± 4 | +259 ± 4 |
| N#CC(Br)CC1=CCC(=N)C=C1 | 341 ± 4 | +119 ± 4 |

Reactions of CB1CS1.O=C/C=C\CF

| product | barrier (kJ/mol) | reaction energy (kJ/mol) |
|---|---|---|
| CSB(C)/C(C=O)=C/CF | 113 ± 3 | -131 ± 3 |
| CSB(C)C(F)/C=C\C=O | 151 ± 3 | -108 ± 3 |
| CB1S[C@@H]1[C@@H](/C=C\O)CF | 192 ± 3 | -74 ± 3 |

Reactions of C=C(O)C/C(C)=C1\C=CC1S

| product | barrier (kJ/mol) | reaction energy (kJ/mol) |
|---|---|---|
| C=C(O)CC(C)=C=C/C=C\S | 201 ± 3 | +13 ± 3 |
| CC1=C2C[C@@H](CC(O)=C1)[C@H]2S | 324 ± 9 | +26 ± 3 |
| C=C=O.CC(C)=C1C=CC1S | 374 ± 3 | +67 ± 3 |

Reactions of C/C(N)=C(\C)CCl

| product | barrier (kJ/mol) | reaction energy (kJ/mol) |
|---|---|---|
| C=C(C)C(C)=N.Cl | 60 ± 2 | +54 ± 2 |
| CC(=N)/C(C)=C\Cl.[H][H] | 309 ± 2 | +144 ± 2 |
| C=C(N)C(C)CCl | 313 ± 2 | +10 ± 2 |
| C=C(C)C(=C)N.Cl | 318 ± 2 | +71 ± 2 |

Reactions of BC(=C)C(O)=C(C)C

| product | barrier (kJ/mol) | reaction energy (kJ/mol) |
|---|---|---|
| BC1=C(O)C(C)(C)C1 | 146 ± 2 | -17 ± 2 |
| BC1CCC(C)=C1O | 345 ± 2 | -51 ± 2 |

Reactions of CO/C=C(\C)C(O)OBN

| product | barrier (kJ/mol) | reaction energy (kJ/mol) |
|---|---|---|
| CO/C=C(\C)C=O.NBO | 179 ± 3 | +11 ± 3 |
| C/C=C\OC.NBOC=O | 296 ± 3 | +21 ± 3 |
| COC[C@@]1(C)O[C@@H]1OBN | 303 ± 3 | +55 ± 3 |

Reactions of C1CC2[NH2+][BH-]12.C=NC=C=CN

| product | barrier (kJ/mol) | reaction energy (kJ/mol) |
|---|---|---|
| N/C=C/C=N\C[B-]12CCC1[NH2+]2 | 111 ± 3 | -226 ± 3 |